Ring closure (ring of 5), calculated (electronic energies, gas phase; closed-shell steps only; machine-learned potential)

barrier, reaction energy in kcal/mol
[C-](/[NH+]=C1/C=NN=N1)=C1/CO1 → [C]1Nc2cnnn2C12CO2: 20.7 ± 0.9, -31.6 ± 0.7
C=C1CSC=C=N1 → [C]1N=C2CSC1C2: 56.5 ± 2.1, 37.1 ± 2.1
CC/C(C)=C/O/C(=C\Cl)CN → CC[C@]1(C)C=[O+][C-](CN)[C@H]1Cl: 75.0 ± 0.8, 26.1 ± 0.8
CC=C=C=NC1CON1C → C/C=C1/[C-]=NC2CO[N+]12C: 30.7 ± 0.8, 24.1 ± 0.8
C=CNC(F)=C=S → FC1=C([S-])CC=[NH+]1: 16.8 ± 0.5, -11.7 ± 0.5
NC1C(=O)C=CC([O-])=C1C(F)(F)F → [O-]C1=C[C@H]2[NH2+][C@@H]1C(C(F)(F)F)=C2[O-]: 45.0 ± 0.9, 40.5 ± 0.9